Calculated start, saddle point and product (electronic energies, gas phase; ±0.03 eV)

CC(C)CC(CC=O)C(N)=O → CC(C)C[C@H]1C=CO[C@]1(N)O

Start (Å)
C 0.708 -0.695 -0.510
C -0.150 0.168 -1.446
C -1.665 0.002 -1.341
C -2.339 0.769 -0.238
O -1.776 1.479 0.559
C 0.559 -0.531 1.012
C 1.889 -0.825 1.698
C -0.515 -1.457 1.577
C 0.173 1.660 -1.499
N 1.298 2.084 -0.859
O -0.503 2.409 -2.177
H 1.750 -0.519 -0.790
H 0.519 -1.743 -0.761
H 0.108 -0.165 -2.457
H -2.135 0.348 -2.263
H -1.939 -1.052 -1.237
H -3.436 0.655 -0.202
H 0.266 0.496 1.235
H 2.226 -1.836 1.461
H 1.799 -0.747 2.781
H 2.672 -0.135 1.374
H -0.220 -2.499 1.435
H -1.481 -1.316 1.097
H -0.651 -1.288 2.644
H 1.413 3.083 -0.818
H 1.666 1.553 -0.093

Saddle point (Å), 1.66 eV above the start
C 0.724 -0.766 -0.408
C -0.158 0.008 -1.397
C -1.672 -0.053 -1.370
C -2.318 0.610 -0.307
O -1.750 1.403 0.468
C 0.541 -0.534 1.098
C 1.858 -0.796 1.822
C -0.546 -1.439 1.667
C 0.126 1.487 -1.477
N 1.231 2.053 -1.044
O -0.736 2.173 -2.109
H 1.770 -0.570 -0.681
H 0.582 -1.830 -0.618
H 0.146 -0.338 -2.393
H -1.537 1.409 -2.107
H -2.181 -0.836 -1.911
H -3.408 0.465 -0.231
H 0.235 0.500 1.263
H 2.207 -1.814 1.633
H 1.741 -0.679 2.899
H 2.645 -0.112 1.496
H -0.242 -2.486 1.583
H -1.487 -1.314 1.139
H -0.717 -1.220 2.721
H 1.318 3.054 -1.084
H 1.863 1.525 -0.473

Product (Å), 0.63 eV from the start
C 0.699 -0.772 -0.519
C -0.303 0.051 -1.336
C -1.747 -0.176 -0.986
C -2.204 0.909 -0.360
O -1.304 1.930 -0.256
C 0.518 -0.756 1.008
C 1.876 -0.854 1.697
C -0.383 -1.891 1.485
C -0.193 1.588 -1.146
N 1.043 2.059 -0.647
O -0.394 2.272 -2.344
H 1.694 -0.403 -0.776
H 0.653 -1.808 -0.865
H -0.098 -0.136 -2.392
H -1.271 2.042 -2.665
H -2.304 -1.082 -1.155
H -3.170 1.100 0.081
H 0.047 0.187 1.303
H 2.383 -1.775 1.404
H 1.766 -0.864 2.782
H 2.524 -0.020 1.426
H 0.055 -2.854 1.217
H -1.374 -1.833 1.041
H -0.497 -1.867 2.569
H 1.054 3.069 -0.704
H 1.167 1.785 0.317

Bond lengths, start to saddle to product (Å; atoms in order): C3-H15 1.09, 1.64, 2.82; O5-C9 2.84, 2.70, 1.46; O11-H15 2.63, 1.11, 0.96